Easiest reactions found, calculated (electronic energies, gas phase; ±0.6 kcal/mol)

Reactions of C=CN/C(N)=C(/C)CC
→ C/C=[NH+]\C([NH-])=C(\C)CC: barrier 45.4 kcal/mol   ΔE 35.9 kcal/mol
→ C=C[N-]/C([NH3+])=C(/C)CC: barrier 51.6 kcal/mol   ΔE 39.7 kcal/mol
→ C=C[NH2+]/C([NH-])=C(/C)CC: barrier 56.4 kcal/mol   ΔE 47.4 kcal/mol
→ C/C=N/C(N)=C(/C)CC: barrier 63.1 kcal/mol   ΔE -4.3 kcal/mol